Calculated reaction energies (electronic energies, gas phase; products apart; closed-shell steps only; ±0.7 kcal/mol)

reaction, reaction energy (kcal/mol)
BC1(SC=C)CN=CC1=O -> CC1[BH-]2[S+]1C21CN=CC1=O | -29.8
BC1(SC=C)CN=CC1=O -> BC1(CC=S)CN=CC1=O | -3.9
BC1(SC=C)CN=CC1=O -> B[C@]12C=N[C@H](CCS1)C2=O | -18.8
BC1(SC=C)CN=CC1=O -> C=C[S+]1[BH-]2OC3C=NCC231 | 6.8
CC(C)CC(C)(CN)NO -> CC(C)CNC(C)(O)CN | -35.1
CC(C)CC(C)(CN)NO -> C/C(=C/N)CC(C)C.NO | 15.8
CC(C)CC(C)(CN)NO -> C/C(=C/C(C)C)CN.NO | 21.1
CC(C)CC(C)(CN)NO -> CC(C)CC(C)(O)NCN | -32.5
CC(C)CC(C)(CN)NO -> C.CC(C)C/C(CN)=N\O | 3.8
CC(C)CC(C)(CN)NO -> C=N.CC(C)CC(C)NO | 22.9
CC(C)CC(C)(CN)NO -> C=C(CN)NO.CC(C)C | 21.9